Calculated reactions (electronic energies, gas phase; relative to separate molecules)

reactant: C=C[CH:4]=[CH2:3].CC(C)(C)[CH:1]=[C:2]=O
product: C=C[C@@H:4]1[C@H:1](C(C)(C)C)[C:2](=O)[CH2:3]1
bonds: formed C1-C4, C2-C3
barrier: 19.0 ± 0.5 kcal/mol
reaction energy: -21.1 ± 0.4 kcal/mol

reactant: C=C[CH:4]=[CH2:3].CC(C)(C)[CH:1]=C=[O:2]
product: C=C[CH:4]([O:2]C#[C:1]C(C)(C)C)[CH3:3]
bonds: broken C1-H5; formed O2-C4, H5-C3
barrier: 46.2 ± 0.5 kcal/mol
reaction energy: 15.3 ± 0.4 kcal/mol

reactant: C(C=[CH2:3])=[CH2:2].CC(C)(C=C=O)[CH3:1]
product: CC(C)(C=C=O)[CH2:1][CH2:3]/C=C\[CH3:2]
bonds: broken C1-H4; formed C1-C3, H4-C2
barrier: 58.3 ± 2.1 kcal/mol
reaction energy: -20.3 ± 0.4 kcal/mol

reactant: C=C[CH:3]=[CH2:4].CN(C)[CH:1]=[C:2]=O
product: C=C[C@H:3]1[C@@H:1](N(C)C)[C:2](=O)[CH2:4]1
bonds: formed C1-C3, C2-C4
barrier: 9.9 ± 0.7 kcal/mol
reaction energy: -28.3 ± 0.7 kcal/mol

reactant: C=C[CH:4]=[CH2:3].CN(C)[CH:1]=C=[O:2]
product: C=C[CH2:4][CH2:3][O:2]C#[C:1]N(C)C
bonds: broken C1-H5; formed O2-C3, H5-C4
barrier: 46.5 ± 0.7 kcal/mol
reaction energy: 15.2 ± 0.7 kcal/mol

reactant: C=[CH:4]C=[CH2:3].CN(C)C=[C:1]=[O:2]
product: C=[C:4]=C[CH2:3][O:2]/[CH:1]=C\N(C)C
bonds: broken C4-H5; formed C1-H5, O2-C3
barrier: 52.8 ± 0.7 kcal/mol
reaction energy: 2.7 ± 0.7 kcal/mol

reactant: C=C/[CH:3]=[CH:4]/OC.O=[C:2]=[CH:1]S
product: C=C[C@H:3]1[C@H:1](S)[C:2](=O)[C@@H:4]1OC
bonds: formed C1-C3, C2-C4
barrier: 21.0 ± 0.7 kcal/mol
reaction energy: -18.8 ± 0.7 kcal/mol

reactant: C=C/[CH:3]=[CH:4]/OC.O=[C:1]=C[SH:2]
product: C=C[CH2:3][CH:4](OC)[C:1](=O)C=[S:2]
bonds: broken S2-H5; formed C1-C4, H5-C3
barrier: 26.5 ± 0.7 kcal/mol
reaction energy: -17.4 ± 0.7 kcal/mol